Computed barriers and reaction energies (gas phase, no zero-point energy; reactants and products apart; ±2 kJ/mol)

reactant: C(=[O:3])[OH:4].CC[C:2]1=[CH:1]CC1
product: CC[C:2]1([O:3]C=[O:4])CC[CH2:1]1
bonds: broken O4–H5; formed C1–H5, C2–O3
barrier: 124 kJ/mol
reaction energy: -89 kJ/mol

reactant: CCC1=[CH:1]C[CH2:2]1.O[CH:4]=[O:3]
product: CCC1=[CH:2]C[CH:1]1[CH:4](O)[OH:3]
bonds: broken C2–H5; formed C1–C4, H5–O3
barrier: 163 kJ/mol
reaction energy: -15 kJ/mol

reactant: CC[C:1]1=C[CH2:2]C1.O[CH:4]=[O:3]
product: CC[C:1]1([CH:4](O)[OH:3])C=[CH:2]C1
bonds: broken C2–H5; formed C1–C4, H5–O3
barrier: 184 kJ/mol
reaction energy: -7 kJ/mol

* * *

reactant: N[C:2]1=[CH:1]CC1.[N+](#[CH:3])[O-:4]
product: N[C@:2]12CC[C@H:1]1[CH:3]=N[O:4]2
bonds: formed C1–C3, C2–O4
barrier: 46 kJ/mol
reaction energy: -219 kJ/mol

reactant: C1=C([NH2:1])CC1.[N+](#[CH:2])[O-:3]
product: C1=C([NH2:1])CC1.[N+](#[C-:2])[OH:3]
bonds: broken N1–H4, C2–H5; formed N1–H5, H4–O3
barrier: 92 kJ/mol
reaction energy: +61 kJ/mol

* * *

reactant: C1C[CH:2]=[CH:1]1.[N+](#[CH:3])[O-:4]
product: C1C[C@@H:2]2[C@H:1]1[CH:3]=N[O:4]2
bonds: formed C1–C3, C2–O4
barrier: 50 kJ/mol
reaction energy: -217 kJ/mol

reactant: C1=C[CH2:1]C1.[N+](#[CH:2])[O-:3]
product: C1=C[CH:1](/[CH:2]=N\[OH:3])C1
bonds: broken C1–H4; formed C1–C2, H4–O3
barrier: 195 kJ/mol
reaction energy: -144 kJ/mol

reactant: C1C[CH:2]=[CH:1]1.[O-][N+]#[CH:3]
product: [O-][N+]#[C:3][CH:2]1CC[CH2:1]1
bonds: broken C3–H4; formed C1–H4, C2–C3
barrier: 231 kJ/mol
reaction energy: -140 kJ/mol

* * *

reactant: C1C[CH:1]=C1[OH:2].[N+](#[CH:3])[O-:4]
product: C1C[CH:1](/[CH:3]=N\[OH:4])C1=[O:2]
bonds: broken O2–H5; formed C1–C3, H5–O4
barrier: 46 kJ/mol
reaction energy: -204 kJ/mol

reactant: OC1=C[CH2:1]C1.[N+](#[CH:2])[O-:3]
product: OC1=C[CH:1](/[CH:2]=N\[OH:3])C1
bonds: broken C1–H4; formed C1–C2, H4–O3
barrier: 213 kJ/mol
reaction energy: -145 kJ/mol